Calculated relative energies of isomers, kcal/mol (gas phase, electronic energies; best shapes found; from a machine-learned potential, ±0.5 kcal/mol)

| isomer | energy |
|---|---|
| CC1NC(=O)CO1 | 0 |
| O=C1COCCN1 | 4 |
| C=COCC(N)=O | 13 |
| C=COCC(=N)O | 25 |
| N=C1COCCO1 | 26 |
| C=CO/C=C(\N)O | 39 |